Calculated reactions, lowest barriers found (gas phase, electronic energies; products apart; closed-shell steps only)

Start: CC(F)C#CF
1. CC=C=C(F)F; Ea = 55.6 ± 0.4 kcal/mol, ΔE = -14.6 ± 0.4 kcal/mol
2. C=CC#CF.F; Ea = 61.7 ± 0.4 kcal/mol, ΔE = 11.6 ± 0.4 kcal/mol
Start: COC(=O)CCC(C)N[N+](=O)[O-]
1. COC(=O)CCC(C)/N=[N+](\[O-])O; Ea = 40.3 ± 0.8 kcal/mol, ΔE = 9.2 ± 0.8 kcal/mol
2. COC(=O)CCC(C)=N.O=NO; Ea = 54.7 ± 0.9 kcal/mol, ΔE = -0.8 ± 0.8 kcal/mol
3. C/C=C\CC(=O)OC.N=[N+]([O-])O; Ea = 60.1 ± 0.8 kcal/mol, ΔE = 33.8 ± 0.9 kcal/mol
4. COC(=O)CCC(C)O[N+](=N)[O-]; Ea = 70.4 ± 0.8 kcal/mol, ΔE = 15.1 ± 0.8 kcal/mol